Calculated reactions and barriers (electronic energies, gas phase; reactants and products apart; closed-shell steps only; machine-learned potential)

CC(C)[CH:1]1NCC(=O)[NH:2]1>>CC(C)/[CH:1]=[NH+]\CC([O-])=[NH:2]
broken C1-N2
barrier 49.8 ± 0.6 kcal/mol; energy change +49.5 ± 0.6 kcal/mol

CC(C)C1NCC(=[O:1])[NH:2]1>>CC(C)C1NCC([OH:1])=[N:2]1
broken N2-H3; formed O1-H3
barrier 52.5 ± 0.6 kcal/mol; energy change +10.6 ± 0.6 kcal/mol

CC(C)C1[NH:1]CC(=O)[NH:2]1>>CC(C)C1[NH2+:1]CC([O-])=[N:2]1
broken N2-H3; formed N1-H3
barrier 63.8 ± 0.6 kcal/mol; energy change +33.7 ± 0.6 kcal/mol

C[CH:1](C)[CH:2]1NCC(=O)[NH:3]1>>C[CH2:1]C.O=C1CN[CH:2]=[N:3]1
broken C1-C2, N3-H4; formed C1-H4
barrier 93.3 ± 0.6 kcal/mol; energy change +18.3 ± 0.6 kcal/mol

COC(=[O:1])/[CH:2]=C1/CCCS1>>COC([OH:1])=[C:2]=C1CCCS1
broken C2-H3; formed O1-H3
barrier 74.4 ± 0.7 kcal/mol; energy change +48.4 ± 0.7 kcal/mol

COC(=O)/[CH:1]=C1/C[CH2:2][CH2:3][S:4]1>>COC(=O)[CH2:1]C(C[CH:2]=[CH2:3])=[S:4]
broken C2-H5, C3-S4; formed C1-H5
barrier 86.9 ± 2.1 kcal/mol; energy change +23.7 ± 0.7 kcal/mol

COC(/C=C1\SCC[CH2:2]1)=[O:1]>>CO/C(=C\C1=[CH:2]CCS1)[OH:1]
broken C2-H3; formed O1-H3
barrier 93.4 ± 0.8 kcal/mol; energy change +30.2 ± 0.7 kcal/mol

COC(=O)/C=C1/C[CH2:1][CH2:2][S:3]1>>COC(=O)/C=C(/C[CH:1]=[CH2:2])[SH:3]
broken C1-H4, C2-S3; formed S3-H4
barrier 100.5 ± 0.7 kcal/mol; energy change +21.1 ± 0.7 kcal/mol

CC[CH:1]([OH:2])[S:3]C(N)=[O:4]>>CC[CH:1]=[O:2].NC(=[S:3])[OH:4]
broken C1-S3, O2-H5; formed O4-H5
barrier 19.2 ± 0.6 kcal/mol; energy change +19.4 ± 0.6 kcal/mol

C[CH2:1][CH:2](O)[S:3]C(N)=[O:4]>>C/[CH:1]=[CH:2]/O.NC(=[S:3])[OH:4]
broken C1-H5, C2-S3; formed O4-H5
barrier 47.5 ± 0.6 kcal/mol; energy change +28.1 ± 0.6 kcal/mol

C[CH2:1][CH:2](O)[S:3]C(N)=[O:4]>>C/[CH:1]=[CH:2]\O.NC(=[S:3])[OH:4]
broken C1-H5, C2-S3; formed O4-H5
barrier 48.0 ± 0.6 kcal/mol; energy change +27.9 ± 0.6 kcal/mol

CCC(O)SC([NH2:1])=[O:2]>>CCC(O)SC(=[NH:1])[OH:2]
broken N1-H3; formed O2-H3
barrier 48.2 ± 0.6 kcal/mol; energy change +17.6 ± 0.6 kcal/mol

CCC(O)[S:1][C:2](=O)[NH2:3]>>CCC(O)[SH:1].O=[C:2]=[NH:3]
broken S1-C2, N3-H4; formed S1-H4
barrier 57.0 ± 0.6 kcal/mol; energy change +21.4 ± 0.6 kcal/mol

C/C([O:3][CH2:2][CH3:1])=[C:4](\C)O>>CC(=[O:3])[CH:4](C)O.[CH2:1]=[CH2:2]
broken C1-H5, C2-O3; formed C4-H5
barrier 52.7 ± 0.3 kcal/mol; energy change +7.6 ± 0.3 kcal/mol

CCO/[C:1](C)=C(/C)[OH:2]>>CCO[CH:1](C)C(C)=[O:2]
broken O2-H3; formed C1-H3
barrier 71.3 ± 0.3 kcal/mol; energy change -7.4 ± 0.3 kcal/mol

C/C(O)=C(\C)[O:3][CH2:2][CH3:1]>>C/C(O)=C(\C)[OH:3].[CH2:1]=[CH2:2]
broken C1-H4, C2-O3; formed O3-H4
barrier 72.0 ± 0.3 kcal/mol; energy change +17.7 ± 0.3 kcal/mol

CCO/C(C)=[C:1](/[CH3:2])[OH:3]>>CCOC(C)=[C:1]=[CH2:2].[OH2:3]
broken C1-O3, C2-H4; formed O3-H4
barrier 85.4 ± 0.3 kcal/mol; energy change +29.7 ± 0.3 kcal/mol

CCO/C(C)=[C:1](/[CH3:2])[OH:3]>>CCOC(C)=[C:1]=[O:3].[CH4:2]
broken C1-C2, O3-H4; formed C2-H4
barrier 98.7 ± 0.3 kcal/mol; energy change +27.4 ± 0.3 kcal/mol

C1=CO[C:2](=[CH2:1])[BH:3]C1>>C1=CO[CH:2]2[CH2:1][B:3]2C1
broken B3-H4; formed C1-B3, C2-H4
barrier 68.7 ± 0.5 kcal/mol; energy change +25.0 ± 0.5 kcal/mol

C=[C:1]1[BH:2]CC=[CH:3][O:4]1>>C=[C:1]1[CH:3]=CC[BH:2][O:4]1
broken C1-B2, C3-O4; formed C1-C3, B2-O4
barrier 74.0 ± 2.1 kcal/mol; energy change -40.9 ± 0.5 kcal/mol

B1CC=C[O:3][C:2]1=[CH2:1]>>B(C/C=C\[OH:3])[C:2]#[CH:1]
broken C1-H4, C2-O3; formed O3-H4
barrier 78.9 ± 0.5 kcal/mol; energy change +21.4 ± 0.5 kcal/mol

C[C:1]#C[C:2](C)(Cl)[N:3]=[NH:4]>>C[CH:1]=C=[C:2](C)Cl.[N:3]#[N:4]
broken C2-N3, N4-H5; formed C1-H5
barrier 9.3 ± 0.6 kcal/mol; energy change -55.0 ± 0.6 kcal/mol

C[C:1]#C[C:2](C)(N=N)[Cl:3]>>C[C:1](=C=[C:2](C)N=N)[Cl:3]
broken C2-Cl3; formed C1-Cl3
barrier 51.9 ± 0.6 kcal/mol; energy change -3.8 ± 0.6 kcal/mol

CC#C[C:1](N=N)([CH3:2])[Cl:3]>>CC#C[C:1](N=N)=[CH2:2].[ClH:3]
broken C1-Cl3, C2-H4; formed Cl3-H4
barrier 53.7 ± 0.6 kcal/mol; energy change +13.8 ± 0.6 kcal/mol

CC#CC[C@@:1](C)([OH:2])[O:3][C@H](C)F>>CC#CC[C:1](C)=[O:2].CC(F)[OH:3]
broken C1-O3, O2-H4; formed O3-H4
barrier 51.4 ± 0.8 kcal/mol; energy change +11.1 ± 0.8 kcal/mol

C[C@H](F)O[C@:3](O)([CH2:2]C#[C:1]C)[CH3:4]>>CC(F)O[C:3](O)=[CH2:4].C[CH:1]=C=[CH2:2]
broken C2-C3, C4-H5; formed C1-H5
barrier 71.5 ± 0.8 kcal/mol; energy change +30.4 ± 0.8 kcal/mol

CC#C[CH2:1][C@:2](C)(O[C@H](C)F)[OH:3]>>CC#C[CH3:1].CC(F)O[C:2](C)=[O:3]
broken C1-C2, O3-H4; formed C1-H4
barrier 82.2 ± 0.8 kcal/mol; energy change +0.9 ± 0.8 kcal/mol

CC#CC[C@@:1](O[C@H](C)F)([CH3:2])[OH:3]>>CC#CC[C:1](OC(C)F)=[O:3].[CH4:2]
broken C1-C2, O3-H4; formed C2-H4
barrier 86.9 ± 0.8 kcal/mol; energy change +3.2 ± 0.8 kcal/mol

C/N=C/C[CH:3]=[O:4].S/N=C\C(=[CH2:1])[SH:2]>>C/N=C/C[CH:3]([CH2:1]C(/C=N\S)=[S:2])[OH:4]
broken S2-H5; formed C1-C3, H5-O4
barrier 19.9 ± 0.9 kcal/mol; energy change -21.2 ± 0.9 kcal/mol

C/N=C/C[CH:3]=[O:4].SC(/C=[N:2]\S)=[CH2:1]>>C/N=C/C[CH:3]1[N:2](S)C=C(S)[CH2:1][O:4]1
formed C1-O4, N2-C3
barrier 35.4 ± 0.8 kcal/mol; energy change -22.2 ± 0.8 kcal/mol

C=C(S)/[CH:1]=[N:2]\S.O=CC/[CH:4]=N/[CH3:3]>>C=C(S)[C@@H:1]([NH:2]S)[C@@H:4](CC=O)N=[CH2:3]
broken C3-H5; formed C1-C4, N2-H5
barrier 36.1 ± 0.8 kcal/mol; energy change -15.2 ± 0.8 kcal/mol

C/N=C/[CH2:3]C=[O:4].S/N=C\[C:2](S)=[CH2:1]>>C/N=C/[CH:3]=C\[O:4][CH2:1][CH:2](S)/C=N\S
broken C3-H5; formed C1-O4, C2-H5
barrier 40.1 ± 0.8 kcal/mol; energy change -7.5 ± 0.8 kcal/mol

CC1=[C:1](N)[CH2:2]C(Cl)=C1S>>CC1=C(S)C(Cl)=[CH:2][CH:1]1N
broken C2-H3; formed C1-H3
barrier 37.6 ± 0.6 kcal/mol; energy change +7.7 ± 0.6 kcal/mol

CC1=C(N)[CH2:1][C:2](Cl)=C1S>>CC1=C(S)[CH:2](Cl)[CH:1]=C1N
broken C1-H3; formed C2-H3
barrier 39.6 ± 0.6 kcal/mol; energy change -0.3 ± 0.6 kcal/mol

CC1=C(N)C[C:1](Cl)=C1[SH:2]>>CC1=C(N)C[CH:1](Cl)C1=[S:2]
broken S2-H3; formed C1-H3
barrier 52.6 ± 0.6 kcal/mol; energy change -11.8 ± 0.6 kcal/mol

CC1=C([NH2:1])C[C:2](Cl)=C1S>>CC1=C(S)[CH:2](Cl)CC1=[NH:1]
broken N1-H3; formed C2-H3
barrier 78.1 ± 0.6 kcal/mol; energy change -6.1 ± 0.6 kcal/mol

CC1=[C:1]([NH2:2])[CH2:3]C(Cl)=C1S>>CC(/C(S)=C(/Cl)[CH3:3])=[C:1]=[NH:2]
broken C1-C3, N2-H4; formed C3-H4
barrier 107.8 ± 0.6 kcal/mol; energy change +26.4 ± 0.6 kcal/mol

CCC1CC([CH3:1])=C1C(C)=[S:2]>>CCC1CC(=[CH2:1])/C1=C(/C)[SH:2]
broken C1-H3; formed S2-H3
barrier 29.8 ± 0.7 kcal/mol; energy change +5.9 ± 0.7 kcal/mol

CC[CH:1]1C(C(C)=S)=C(C)[CH2:2]1>>CC/[CH:1]=C(\C(C)=S)C(C)=[CH2:2]
broken C1-C2
barrier 35.9 ± 0.7 kcal/mol; energy change -0.9 ± 0.7 kcal/mol

CC[CH:1]1C(C(C)=S)=C(C)[CH2:2]1>>CC/[CH:1]=C(/C(C)=S)C(C)=[CH2:2]
broken C1-C2
barrier 38.9 ± 0.8 kcal/mol; energy change -1.8 ± 0.7 kcal/mol

CCC1CC([CH3:1])=[C:2]1[C:3](C)=[S:4]>>CC[C@@H]1CC(=[CH2:1])[C@@:2]12[C@@H:3](C)[S:4]2
broken C1-H5; formed C2-S4, C3-H5
barrier 75.2 ± 2.1 kcal/mol; energy change +4.4 ± 0.7 kcal/mol

CCCN(O)/[CH:2]=N/C=C\C=[CH2:1]>>CCCN(O)[CH:2]1N=CC=C[CH2:1]1
formed C1-C2
barrier 32.7 ± 0.8 kcal/mol; energy change -7.4 ± 0.8 kcal/mol

CP/C=C(\O)[BH2:4].NOC1=C[N:1]([Br:2])[O:3]1>>CP/C=C(\O)[BH:4][Br:2].NOC(C=[NH:1])=[O:3]
broken N1-Br2, N1-O3, B4-H5; formed N1-H5, Br2-B4
barrier 6.1 ± 0.9 kcal/mol; energy change -130.2 ± 0.9 kcal/mol

B/[C:2](O)=[CH:3]/PC.BrN1C=C(O[NH2:1])O1>>B[C@H:2](O)[C@@H:3](PC)[NH:1]OC1=CN(Br)O1
broken N1-H4; formed N1-C3, H4-C2
barrier 45.3 ± 0.9 kcal/mol; energy change -2.1 ± 0.9 kcal/mol

B/C(=C/PC)[OH:3].NO[C:1]1=[CH:2]N(Br)O1>>B/C(=C/PC)[O:3][C@H:2]1N(Br)O[C@@H:1]1ON
broken O3-H4; formed C1-H4, C2-O3
barrier 47.2 ± 0.9 kcal/mol; energy change -25.0 ± 0.9 kcal/mol